Calculated relative energies of isomers, kJ/mol (electronic energies, gas phase; best shapes found; from a machine-learned potential, ±9 kJ/mol)

isomer,energy
[S+]#CC1=CN/C(=N/[S-])C1,0
[S+]#CC1=CN/C(=N\[S-])C1,5
S=C=C1C[C@]2(N=S)N[C@H]12,169